Calculated barriers (electronic energies, gas phase; relative to the pair in contact; from a machine-learned potential)

C=C[O-].CC(=O)C1CS1
  C=COC(C[S-])C(C)=O   barrier 6.3 ± 0.6 kcal/mol
  C=COCC([S-])C(C)=O   barrier 11.7 ± 0.6 kcal/mol
  C/C([O-])=C\C=S.C=CO   barrier 31.7 ± 0.7 kcal/mol

---

C1CS1.[OH-]
  OCC[S-]   barrier 4.3 ± 0.3 kcal/mol
  O.[CH-]1CS1   barrier 4.5 ± 0.3 kcal/mol

---

C[S-].OC1CS1
  CS.O=CC[S-]   barrier 2.3 ± 0.4 kcal/mol
  CSCC(O)[S-]   barrier 12.1 ± 0.4 kcal/mol
  C=CO.CS[S-]   barrier 24.2 ± 0.5 kcal/mol

---

OB(O)C1CS1.[Br-]
  OB(O)C(Br)C[S-]   barrier 20.3 ± 0.5 kcal/mol
  OB(O)C([S-])CBr   barrier 23.0 ± 0.6 kcal/mol
  C=CB(O)O.[S-]Br   barrier 33.3 ± 0.6 kcal/mol

---

FC1CS1.[Br-]
  BrC1CS1.[F-]   barrier 49.4 ± 0.4 kcal/mol
  C=C(F)S.[Br-]   barrier 54.2 ± 2.1 kcal/mol

---

CS(=O)(=O)C1CS1.[Cl-]
  CS(=O)(=O)C([S-])CCl   barrier 14.4 ± 0.6 kcal/mol
  CS(=O)(=O)C(Cl)C[S-]   barrier 23.4 ± 0.6 kcal/mol
  CS(=O)([O-])=CSCCl   barrier 42.8 ± 0.6 kcal/mol
  [CH2-]SC(Cl)S(C)(=O)=O   barrier 58.3 ± 0.6 kcal/mol

---

C=C[O-].O=[N+]([O-])C1CS1
  C=CO.[O-][N+]([O-])=C1CS1   barrier 3.0 ± 0.6 kcal/mol
  C=COC1CS1.O=N[O-]   barrier 34.2 ± 0.6 kcal/mol
  C=COCSC=[N+]([O-])[O-]   barrier 47.0 ± 0.6 kcal/mol

---

[Cl-].c1ccc(C2CS2)cc1
  C=C(S)c1ccccc1.[Cl-]   barrier 51.2 ± 2.2 kcal/mol